Lowest calculated barriers found (gas phase, electronic energies; products apart; from a machine-learned potential, ±0.6 kcal/mol)

{"reactant": "C=NC1=C(CN)CC1", "reactions_kcal_mol": [{"product": "C=NC(=C)C(=C)CN", "barrier": 38.0, "reaction_energy": -5.0, "type": "ring opening"}, {"product": "C/N=C1/CC/C1=C/N", "barrier": 38.1, "reaction_energy": -6.2, "type": "[1,5] hydrogen shift"}, {"product": "C=C1CC/C1=N/CN", "barrier": 39.0, "reaction_energy": -1.7, "type": "[1,5] shift of a group"}, {"product": "C1N=C2CCC2CN1", "barrier": 50.5, "reaction_energy": -13.6}, {"product": "C1NCC2=C(CC2)N1", "barrier": 51.6, "reaction_energy": -7.3}, {"product": "NCC12CCC1=NC2", "barrier": 54.4, "reaction_energy": 28.0, "type": "ring closure (ring of 4)"}, {"product": "C/N=C1/CCC1C=N", "barrier": 62.2, "reaction_energy": -6.6}, {"product": "C=NC1=CCC1=C.N", "barrier": 75.3, "reaction_energy": 17.2, "type": "loss of ammonia"}]}

{"reactant": "C=C1OC(CC)=NC(Cl)O1", "reactions_kcal_mol": [{"product": "C=C=O.CCC(=O)/N=C/Cl", "barrier": 35.5, "reaction_energy": 17.1, "type": "retro-[4+2] cycloaddition"}, {"product": "C=C=O.CCC(=O)/N=C\\Cl", "barrier": 35.6, "reaction_energy": 14.8, "type": "retro-[4+2] cycloaddition"}, {"product": "C=C1OC=N/C(=C\\C)O1.Cl", "barrier": 43.8, "reaction_energy": 20.2, "type": "loss of hydrogen chloride"}, {"product": "C=C1O/C(=C\\C)NC(Cl)O1", "barrier": 73.1, "reaction_energy": 14.1, "type": "[1,3] hydrogen shift"}]}